Computed reactions, easiest found (gas phase, no zero-point energy; reactants and products apart; closed-shell steps only; from a machine-learned potential)

reaction, barrier, reaction energy (kcal/mol)
Nc1ccc(CC=C=O)cc1.[SiH4] >> Nc1ccc(CC([SiH3])C=O)cc1  27.6 ± 0.8  -31.4 ± 0.8
CC(=O)CC(=C=O)CC#N >> CC1C=C(CC#N)C(=O)O1  28.1 ± 0.7  -25.1 ± 0.7
CC(=O)CC(=C=O)CC#N >> CC1=CC(CC#N)C(=O)O1  37.0 ± 0.7  -22.1 ± 0.7
CC(=O)CC(=C=O)CC#N >> CC1(O)CC(=C=O)C=C=N1  57.9 ± 0.7  45.2 ± 0.7
CC(=O)CC(=C=O)CC#N >> C=C1CC(CC#N)C(=O)O1  63.3 ± 0.7  -19.7 ± 0.7
CC(=O)CC(=C=O)CC#N >> CC1C/C(=C\C#N)C(=O)O1  65.7 ± 0.7  -21.4 ± 0.7
CC(=O)CC(=C=O)CC#N >> C=C(O)CC(=C=O)CC#N  69.9 ± 0.7  12.2 ± 0.7
CC(=O)CC(=C=O)CC#N >> CC1=CC(=C=O)CC(=N)O1  73.8 ± 2.1  3.4 ± 0.7
CC(=O)CC(=C=O)CC#N >> C=C=N.CC(=O)C=C=C=O  75.8 ± 0.7  62.3 ± 0.7
NC(=O)CC(=C=O)c1ccc(N)cc1 >> Nc1ccc(C2CC(=O)NC2=O)cc1  55.1 ± 1.0  -29.3 ± 1.0
NC(=O)CC(=C=O)c1ccc(N)cc1 >> CC(=C=O)c1ccc(N)cc1.N=C=O  91.5 ± 1.0  16.8 ± 1.0
CC(=C=O)C1CO1.Oc1ccccc1 >> C[C@H](C(=O)Oc1ccccc1)[C@@H]1CO1  35.8 ± 0.6  -34.5 ± 0.6
CC(=C=O)C1CO1.Oc1ccccc1 >> C[C@]1([C@H]2CO2)C(=O)[C@H]2C=C[C@@H]1C=C2O  42.9 ± 0.6  -4.8 ± 0.6
CC(=C=O)C1CO1.Oc1ccccc1 >> C/C(C(=O)C1C=CC=C(O)C1)=C1/CO1  57.5 ± 0.6  5.4 ± 0.6
CC(=C=O)C1CO1.Oc1ccccc1 >> C[C@](C=O)(c1ccccc1O)[C@@H]1CO1  83.1 ± 2.1  -25.8 ± 0.6